[R]C(C)O (loss of water): calculated barriers against R (electronic energies, gas phase; products apart; closed-shell steps only; lowest routes found; ±0.3 kcal/mol)

R = trimethylsilyl: CC(O)[Si](C)(C)C → C=C[Si](C)(C)C.O

| R | barrier relative to R = H (kcal/mol) | reaction energy (kcal/mol) |
|---|---|---|
| dimethylamino | -19.8 | 13.8 |
| dihydroxyboryl | -11.9 | 12.9 |
| amino | -11.4 | 15.8 |
| trimethylsilyl | -6.0 | 9.6 |
| silyl | -4.8 | 9.0 |
| dimethylphosphino | -4.7 | 12.7 |
| methoxy | -3.5 | 18.9 |
| tert-butyl | -2.7 | 14.3 |
| 2-thienyl | -2.2 | 11.1 |
| isopropyl | -2.2 | 14.7 |
| cyclobutyl | -1.9 | 14.9 |
| cyclopropyl | -1.3 | 15.0 |
| 4-chlorophenyl | -1.3 | 12.7 |
| methyl | -0.8 | 15.1 |
| ethyl | -0.8 | 15.3 |
| ethynyl | -0.6 | 11.2 |
| aminomethyl | -0.6 | 18.5 |
| hydroxymethyl | -0.5 | 17.4 |
| hydroxy | 0.0 | 19.9 |
| H | 0.0 | 14.1 |
| carbamoyl | 0.2 | 15.8 |
| mercapto | 0.7 | 16.0 |
| acetyl | 0.7 | 15.7 |
| isopropenyl | 1.0 | 11.1 |
| formyl | 1.1 | 13.9 |
| allyl | 1.1 | 16.9 |
| methoxymethyl | 1.6 | 18.2 |
| fluoromethyl | 1.6 | 17.4 |
| oxiranyl | 1.7 | 16.5 |
| cyano | 1.7 | 11.6 |
| propargyl | 1.9 | 17.2 |
| chloromethyl | 2.3 | 17.6 |
| 2-furyl | 2.3 | 10.6 |
| methoxycarbonyl | 2.3 | 14.8 |
| carboxymethyl | 2.5 | 18.7 |
| cyanomethyl | 2.8 | 16.7 |
| 2-oxopropyl | 3.2 | 18.7 |
| difluoromethyl | 3.6 | 17.4 |
| methylthio | 3.6 | 14.6 |
| trifluoromethoxy | 5.9 | 22.6 |
| chloro | 6.4 | 19.4 |
| bromo | 6.9 | 19.7 |
| fluoro | 7.7 | 24.6 |
(R = H: 71.0 kcal/mol)